Loss of methanol, calculated (gas phase, no zero-point energy; products apart; closed-shell steps only)

barrier, reaction energy in kcal/mol
CON(CN)CO → CO.OCN1CN1: 68.5 ± 0.5, 15.8 ± 0.5
CO[C@H](O)[C@H](C)N → CC(N)C=O.CO: 45.3 ± 0.5, 15.2 ± 0.5
C=NSC(C)(C)OC → C=NSC(=C)C.CO: 67.8 ± 0.6, 18.5 ± 0.6
COC(C)(N)ON → CC(=N)ON.CO: 49.8 ± 0.5, 10.6 ± 0.5
CNC(OC)C(=O)CO → C/N=C\C(=O)CO.CO: 57.1 ± 0.6, 18.7 ± 0.6
OCC(CS)[SH+][BH2-]C1NCNN1 → CO.SC/C=[S+]\[BH2-]C1NCNN1: 81.7 ± 0.8, 23.4 ± 0.8
COC(=O)C1C=C1CO → CO.O=C1OCC2=CC12: 60.0 ± 0.4, 35.0 ± 0.4
OCC1C=C1S → CO.S=C1C=C1: 74.9 ± 0.5, 16.9 ± 0.4
COC(N)(CCS)NO → CO.N/C(CCS)=N/O: 44.5 ± 0.6, 3.7 ± 0.6
COC(N)(CCS)NO → CO.N/C(CCS)=[NH+]\[O-]: 29.2 ± 0.6, 10.4 ± 0.6
COCC1CC(N)=CS1 → C=C1CC(N)=CS1.CO: 74.9 ± 0.6, 15.3 ± 0.6
COCSCCN → C=[S+][CH-]CN.CO: 78.7 ± 0.5, 49.5 ± 0.5